Isomers, calculated energies in kcal/mol (gas phase, electronic energies; best shapes found; machine-learned potential, ±0.7 kcal/mol)

CCC(=O)C1(N)OCNO1  0
CC/C(O)=C(/N)ONC=O  7
C/C=C(/O)C1(N)OCNO1  13
C/C=C(/O)C(=N)ONCO  15